Loss of hydrogen chloride, calculated (electronic energies, gas phase; products apart; closed-shell steps only; machine-learned potential, ±0.6 kcal/mol)

reaction energy in kcal/mol
C=CCSCCCl → C=CCSC=C.Cl: 19
CC(F)(Cl)OC1(Cl)CCC1 → C=C(F)OC1(Cl)CCC1.Cl: 28
C[C@@H]1C[C@](O)(Cl)C=N1 → CC1C=C(O)C=N1.Cl: 14
CN[C@@H]1OC[C@@H]1C(=O)Cl → CN1C(=O)[C@H]2CO[C@H]21.Cl: 12
C/C=N\C(O)Cl → C=C/N=C/O.Cl: 9
CC1(Cl)OCC(=O)O1 → C=C1OCC(=O)O1.Cl: 22